Loss of water: 23 computed examples (gas phase, no zero-point energy; products apart, ions in contact; closed-shell steps only; machine-learned potential)

(barrier, reaction energy; eV)
- CS(=O)C(C)(C)[OH2+] → C[S+]1OC1(C)C.O: 0.33 ± 0.02, -0.95 ± 0.02
- CNC(=C=NO)SC → C/N=C(/C#N)SC.O: 0.82 ± 0.03, -2.20 ± 0.03
- CC(N)(O)/C(=C\S)CO → C/C(N)=C(/C=S)CO.O: 1.19 ± 0.03, 0.05 ± 0.03
- CC1=C[C@@H](Cl)N[C@]1(O)S → CC1=CC(Cl)NC1=S.O: 1.45 ± 0.03, -0.25 ± 0.03
- CCC(C)(F)C(N)(O)O → CCC(C)(F)C(N)=O.O: 1.61 ± 0.03, -0.28 ± 0.03
- CC(F)C(=O)PN(C)O → C/N=P/C(=O)C(C)F.O: 1.80 ± 0.03, -0.75 ± 0.03
- CCC(C)(F)C(N)(O)O → CCC(C)(F)C(=N)O.O: 2.27 ± 0.03, 0.28 ± 0.03
- C=C1N=CN[C@@H](O)[C@@]1(C)Br → C=C1N=CN=CC1(C)Br.O: 2.45 ± 0.03, 0.89 ± 0.03
- CC1(O)CP1 → CC1=PC1.O: 2.49 ± 0.02, 0.87 ± 0.02
- C#C[C@@](N)(O)C[C@H](N)O → C#CC(N)(O)CC=N.O: 2.54 ± 0.03, 0.75 ± 0.03
- CC(F)C(=O)PN(C)O → C=NPC(=O)C(C)F.O: 2.55 ± 0.03, -0.80 ± 0.03
- O=C(CO)CCS → O.O=C1CCSC1: 2.97 ± 0.09, -0.18 ± 0.02
- C/N=C(\CC(O)SC)C(=S)Cl → C/N=C(\C=C\SC)C(=S)Cl.O: 3.00 ± 0.03, 0.56 ± 0.03
- NOC(Cl)CCCO → C=CCC(Cl)ON.O: 3.06 ± 0.02, 0.55 ± 0.02
- C[C@@H]1CS[C@@H](O)C1 → CC1C=CSC1.O: 3.10 ± 0.02, 0.59 ± 0.02
- CCCSC(=N)C(C)(C)O → C=C(C)C(=N)SCCC.O: 3.10 ± 0.03, 0.62 ± 0.03
- CCC(O)C#CC1(C)OO1 → C/C=C/C#CC1(C)OO1.O: 3.12 ± 0.02, 0.34 ± 0.02
- CC(C)C(=N)C(=O)C(C)(C)O → C=C(C)C(=O)C(=N)C(C)C.O: 3.26 ± 0.03, 0.75 ± 0.03
- C[SiH2][C@@](C)(N)[C@@](C)(O)C=N → C=C(C=N)C(C)(N)[SiH2]C.O: 3.27 ± 0.03, 0.70 ± 0.03
- C[C@@]1(S/C=C/O)C[C@@H]2C[C@@H]21 → C#CS[C@]1(C)C[C@@H]2C[C@@H]21.O: 3.33 ± 0.03, 1.21 ± 0.03
- CC([SiH3])C(=N)O → CC([SiH3])=C=N.O: 3.41 ± 0.02, 1.30 ± 0.02
- C=CC(=S)OCC(C)O → C=CC(=S)O/C=C/C.O: 3.54 ± 0.03, 0.62 ± 0.03
- C[C@@H]1[C@@H](N)[C@@]1(O)[C@@H](C)O → C/C(O)=C1/[C@H](C)[C@H]1N.O: 3.75 ± 0.03, 0.98 ± 0.03